Lowest calculated barriers found (electronic energies, gas phase; reactants and products apart; closed-shell steps only; from a machine-learned potential)

{
  "reactant": "C=C(COC)/C(C#CC)=N/C",
  "reactions_kj_mol": [
    {
      "product": "C=NC(=C=CC)C(=C)COC",
      "barrier": 185,
      "reaction_energy": 27,
      "error": 3,
      "type": "[1,5] hydrogen shift"
    },
    {
      "product": "C=C(C)/C(C#CC)=N/C.C=O",
      "barrier": 206,
      "reaction_energy": 33,
      "error": 3,
      "type": "loss of formaldehyde"
    },
    {
      "product": "C=C=C=C(NC)C(=C)COC",
      "barrier": 334,
      "reaction_energy": 53,
      "error": 3,
      "type": "[1,5] hydrogen shift"
    }
  ]
}

* * *

{
  "reactant": "C/C(CNCN)=C(\\CN)CS",
  "reactions_kj_mol": [
    {
      "product": "C=C(C)/C(=C/S)CN.NCN",
      "barrier": 234,
      "reaction_energy": 61,
      "error": 3
    },
    {
      "product": "C/C(=C/CS)CNCN.C=N",
      "barrier": 436,
      "reaction_energy": 99,
      "error": 3
    }
  ]
}

* * *

{
  "reactant": "COCC(N)F.N=C1C(=S)C1O",
  "reactions_kj_mol": [
    {
      "product": "COC[C@](N)(F)SC1=C(N)[C@H]1O",
      "barrier": 203,
      "reaction_energy": -134,
      "error": 4,
      "type": "addition"
    }
  ]
}

* * *

{
  "reactant": "CC(C)OCC(F)N=C=O",
  "reactions_kj_mol": [
    {
      "product": "CC(C)OC/C=N/C(=O)F",
      "barrier": 204,
      "reaction_energy": 29,
      "error": 3,
      "type": "[1,3] shift of a group"
    },
    {
      "product": "CC(C)O[C@H]1[C@H](F)N1C=O",
      "barrier": 288,
      "reaction_energy": 124,
      "error": 3
    },
    {
      "product": "CC(C)O/C=C/F.N#CO",
      "barrier": 292,
      "reaction_energy": 202,
      "error": 3
    },
    {
      "product": "CC(C)O/C=C\\F.N=C=O",
      "barrier": 333,
      "reaction_energy": 94,
      "error": 3,
      "type": "loss of isocyanic acid"
    },
    {
      "product": "CCC.O=C=NC(F)C=O",
      "barrier": 380,
      "reaction_energy": 53,
      "error": 9
    },
    {
      "product": "C[C@H]1C[C@@H](F)CO1.N=C=O",
      "barrier": 444,
      "reaction_energy": 11,
      "error": 3,
      "type": "loss of isocyanic acid"
    }
  ]
}